Isomers, calculated energies in kcal/mol (gas phase, electronic energies; best shapes found; from a machine-learned potential)

O=C=NC1=CC1  0.0
O=CN=C1C=C1  9.7 ± 0.4
C#CCOC#N  10.8 ± 0.4
C=C[C]N=C=O  16.9 ± 2.0
O=C1CC=C=N1  22.9 ± 0.4
N#COC1=CC1  33.1 ± 0.4

---

C[C@H]1CCCN[C@]1(C)N  0.0
C[C@H]1C[C@H](C)[C@@](C)(N)N1  1.3 ± 0.6
CC(=N)[C@@H](C)C[C@H](C)N  8.5 ± 0.6
C=C(N)[C@@H](C)C[C@H](C)N  13.5 ± 0.6